Calculated reaction path (gas phase, electronic energies; ±0.7 kcal/mol)

C=N[C@@]1(C)CC[C@@]1(F)CC → C/C=C(/F)CC/C(C)=N/C

Reactant (Å):
C -0.412 -0.525 2.425
N -0.718 -0.258 1.224
C 0.000 -0.888 0.128
C 1.100 -1.858 0.491
C -1.069 -1.349 -0.903
C -0.990 0.044 -1.568
C 0.368 0.247 -0.887
F 1.350 -0.284 -1.737
C 0.873 1.594 -0.417
C -0.203 2.599 -0.025
H -0.976 -0.041 3.215
H 0.380 -1.211 2.722
H 1.534 -2.274 -0.413
H 1.897 -1.371 1.055
H 0.705 -2.679 1.092
H -2.025 -1.650 -0.484
H -0.672 -2.135 -1.542
H -1.740 0.717 -1.164
H -0.977 0.096 -2.653
H 1.557 1.428 0.418
H 1.471 2.003 -1.233
H 0.260 3.506 0.361
H -0.867 2.197 0.735
H -0.804 2.878 -0.890

Transition state (Å), 46.6 kcal/mol above it:
C 0.318 0.223 2.045
N -0.613 -0.405 1.300
C -0.191 -1.171 0.303
C 0.998 -2.094 0.380
C -1.198 -1.426 -0.816
C -1.028 -0.077 -1.524
C 0.333 0.343 -1.008
F 1.353 -0.227 -1.722
C 0.689 1.491 -0.284
C -0.358 2.553 -0.022
H -0.067 0.865 2.830
H 1.282 -0.237 2.269
H 1.489 -2.188 -0.586
H 1.735 -1.779 1.112
H 0.632 -3.084 0.665
H -2.203 -1.617 -0.447
H -0.881 -2.259 -1.441
H -1.765 0.634 -1.161
H -1.066 -0.099 -2.614
H 0.762 1.041 1.007
H 1.696 1.841 -0.487
H 0.044 3.327 0.629
H -1.223 2.113 0.472
H -0.691 3.022 -0.949

Product (Å), at -6.0 kcal/mol:
C -0.314 0.054 2.666
N -0.916 -0.360 1.407
C -0.252 -1.092 0.608
C 1.151 -1.601 0.796
C -0.916 -1.450 -0.705
C -1.107 -0.195 -1.567
C 0.191 0.428 -1.939
F 0.871 -0.338 -2.838
C 0.767 1.547 -1.517
C 0.193 2.488 -0.507
H -1.083 0.507 3.287
H 0.126 -0.776 3.221
H 1.760 -1.267 -0.046
H 1.612 -1.261 1.717
H 1.156 -2.691 0.776
H -1.891 -1.888 -0.500
H -0.319 -2.183 -1.245
H -1.711 0.516 -1.013
H -1.639 -0.455 -2.484
H 0.464 0.801 2.496
H 1.732 1.786 -1.946
H 0.912 2.665 0.294
H -0.714 2.097 -0.053
H -0.030 3.456 -0.956

Changing bonds at start, saddle and product (Å; atoms numbered as listed): C3–C7 1.57, 2.07, 3.00; C9–H20 1.09, 1.37, 4.09; C1–H20 3.42, 1.40, 1.09


C=CCC(=O)SC.[C-]#N → C=CCC([O-])(C#N)SC (addition)

Reactant (Å):
C -1.050 -0.020 -0.353
C 0.363 -0.373 0.046
O 0.713 -0.603 1.175
S 1.486 -0.346 -1.330
C 3.008 -0.084 -0.409
C -2.065 -0.505 0.624
C -3.149 -1.209 0.299
H -1.254 -0.376 -1.365
H -1.020 1.080 -0.378
H 2.929 0.897 0.061
H 3.138 -0.870 0.329
H 3.821 -0.104 -1.131
H -1.881 -0.246 1.660
H -3.352 -1.487 -0.728
H -3.863 -1.521 1.048
C 0.454 2.947 0.049
N 1.606 2.833 0.261

Transition state (Å), 6.8 kcal/mol above it:
C -1.032 -0.038 -0.630
C 0.389 -0.278 -0.135
O 0.659 -1.134 0.691
S 1.576 0.030 -1.537
C 3.070 -0.098 -0.550
C -2.022 -0.023 0.486
C -3.124 -0.772 0.528
H -1.267 -0.846 -1.331
H -1.044 0.911 -1.167
H 3.154 0.780 0.089
H 3.005 -0.994 0.064
H 3.921 -0.161 -1.226
H -1.789 0.659 1.297
H -3.360 -1.470 -0.265
H -3.810 -0.714 1.362
C 0.624 1.604 0.785
N 0.934 2.554 1.395

Product (Å), at -3.5 kcal/mol:
C -1.004 0.073 -0.547
C 0.391 0.062 0.114
O 0.736 -0.972 0.770
S 1.570 0.416 -1.522
C 3.078 -0.131 -0.710
C -2.102 0.060 0.465
C -3.048 -0.877 0.543
H -1.055 -0.811 -1.181
H -1.086 0.965 -1.177
H 3.604 0.698 -0.237
H 2.763 -0.856 0.048
H 3.734 -0.611 -1.434
H -2.101 0.871 1.186
H -3.063 -1.711 -0.148
H -3.815 -0.846 1.306
C 0.583 1.363 0.865
N 0.702 2.318 1.514

Bond lengths, start to saddle to product (Å; atoms in order): C2–C16 3.32, 2.11, 1.51